Calculated reactions and barriers (gas phase, no zero-point energy; reactants and products apart; closed-shell steps only; from a machine-learned potential)

reactant: OC1=[C:1]2C[CH2:2][CH:3]2[O:4][NH:5]1
product: OC([C:1]1([CH:3]=[O:4])C[CH2:2]1)=[NH:5]
bonds: broken C2-C3, O4-N5; formed C1-C2
reaction energy: -65.8 ± 0.6 kcal/mol
barrier: 25.9 ± 2.1 kcal/mol

reactant: C1CC2O[NH:3][C:2]([OH:1])=C12
product: C1CC(O[NH2:3])C1=[C:2]=[O:1]
bonds: broken O1-H4, C2-N3; formed N3-H4
reaction energy: -4.8 ± 0.6 kcal/mol
barrier: 40.2 ± 0.6 kcal/mol

reactant: C1C[C:2]2=C([OH:1])NOC12
product: C1C[C@H:2]2C(=[O:1])NO[C@@H]12
bonds: broken O1-H3; formed C2-H3
reaction energy: -35.2 ± 0.6 kcal/mol
barrier: 45.1 ± 0.6 kcal/mol

reactant: OC1=C2CC[CH:1]2[O:2]N1
product: O/C(=[NH+]\[O-:2])C1=[CH:1]CC1
bonds: broken C1-O2
reaction energy: -15.9 ± 0.6 kcal/mol
barrier: 47.2 ± 2.1 kcal/mol

reactant: OC1=[C:1]2[CH2:2][CH2:3][CH:4]2ON1
product: OC1=[C:1]=[CH:4]ON1.[CH2:2]=[CH2:3]
bonds: broken C1-C2, C3-C4
reaction energy: 27.6 ± 0.6 kcal/mol
barrier: 63.2 ± 0.6 kcal/mol

reactant: C/[C:4](F)=C/C#[CH:3].CC(=N)[C:1]1=[CH:2]C1
product: CC(=N)[C@:1]12C[C@H:2]1[CH:3]=C=C[C@@:4]2(C)F
bonds: formed C1-C4, C2-C3
reaction energy: -44.2 ± 0.9 kcal/mol
barrier: 15.8 ± 0.8 kcal/mol

reactant: C/[C:4](F)=C/C#[CH:3].CC(=N)[C:1]1=[CH:2]C1
product: CC(=N)[C@@:1]12C[C@@H:2]1[CH:3]=C=C[C@@:4]2(C)F
bonds: formed C1-C4, C2-C3
reaction energy: -43.8 ± 0.8 kcal/mol
barrier: 16.6 ± 0.8 kcal/mol

reactant: CC#CC(=[O:1])[C@@:2]1(Cl)[CH2:3][C@@H:4]1C
product: CC#C/C([OH:1])=[C:2](Cl)/[CH:3]=[CH:4]/C
bonds: broken C2-C4, C3-H5; formed O1-H5
reaction energy: -1.6 ± 0.7 kcal/mol
barrier: 61.5 ± 0.7 kcal/mol

reactant: C[C@H]1C[C@]1(Cl)C(C#C[CH3:1])=[O:2]
product: C[C@H]1C[C@]1(Cl)C(=C=C=[CH2:1])[OH:2]
bonds: broken C1-H3; formed O2-H3
reaction energy: 20.0 ± 0.7 kcal/mol
barrier: 62.5 ± 0.7 kcal/mol

reactant: CC#CC(=[O:1])[C@@:2]1(Cl)[CH2:3][C@@H:4]1C
product: CC#C/C([OH:1])=[C:2](\Cl)[C:4](C)=[CH2:3]
bonds: broken C2-C3, C4-H5; formed O1-H5
reaction energy: 1.3 ± 0.7 kcal/mol
barrier: 63.1 ± 2.1 kcal/mol